Isomers by computed energy, kcal/mol (gas phase, electronic energies; best shapes found)

CC1CCCCC1=O < C/C=C1/CCC(C)O1 < C=CCC/C(O)=C/C
0.0, 18.3 ± 0.3, 32.2 ± 0.3

N/N=C1/OCC1=S < N[N+]1=CO/C1=C/[S-] < NN1COC1=C=S < N=NCOC#CS < [NH2+]=NCOC#C[S-]
0.0, 29.6 ± 2.1, 32.8 ± 2.1, 37.6 ± 2.1, 57.6 ± 2.1